Computed reactions and their energies (gas phase, no zero-point energy; reactants and products apart; closed-shell steps only; from a machine-learned potential, ±0.6 kcal/mol)

reactant: C=C[C@@H](OC/C=C/[C@@H]1CO1)[C@H]1CO1
product: C=C[C@H](CC=O)OC/C=C/[C@@H]1CO1
reaction energy: -22.9 kcal/mol

reactant: C=C[C@@H](OC/C=C/[C@@H]1CO1)[C@H]1CO1
product: C=C/C(=C\CO)OC/C=C/C1CO1
reaction energy: -16.9 kcal/mol

* * *

reactant: C1S[C@@H]2N[C@H]12.FC1=NSCO1
product: OCS/N=C(/F)N1[C@@H]2CS[C@@H]21
reaction energy: -13.2 kcal/mol

* * *

reactant: C=CC(OC/C=C\F)P(C)C
product: C=CC(=O)P(C)C.C=CCF
reaction energy: 1.5 kcal/mol